Isomers, calculated energies in kcal/mol (gas phase, electronic energies; best shapes found; ±0.6 kcal/mol)

isomer,energy
CC[C@H](C)[C@H](F)C(=O)SC,0.0
CS[C@@]1(F)[C@@H](C)CC[C@H]1O,2.3
CC[C@H](C)[C@@](F)(C=O)SC,14.4

isomer,energy
C=C1[Si@H]2C[C@]12O,0.0
OC1=C2C[SiH]2C1,16.9
C=C=C(O)C=[SiH2],20.8

isomer,energy
O=[N+]([O-])CC1CCC1,0.0
O=NOCC1CCC1,2.8
[O-]/[N+](O)=C/C1CCC1,14.0

isomer,energy
CC1CN=C(C#N)O1,0.0
C=CCNC(=O)C#N,0.9
CC/C=N\C(=O)C#N,6.4
CC(=O)C/N=C/C#N,9.3
C=CC/N=C(\O)C#N,16.2